Calculated reaction path (gas phase, electronic energies; ±0.6 kcal/mol)

C=CCCC(N)N=O → NC1=NOCCCC1

Start (Å)
C 0.996 0.288 0.149
C 0.568 -1.172 0.079
N 1.389 -1.871 1.135
O 0.755 -2.095 2.136
C 0.119 1.216 -0.683
C -1.266 1.456 -0.155
C -1.751 1.062 1.022
N 0.884 -1.775 -1.185
H 0.992 0.611 1.191
H 2.030 0.344 -0.194
H -0.477 -1.294 0.370
H 0.040 0.840 -1.707
H 0.619 2.184 -0.774
H -1.914 2.026 -0.812
H -2.763 1.309 1.306
H -1.171 0.488 1.731
H 1.087 -1.103 -1.906
H 0.170 -2.408 -1.506

Saddle point (Å), 34.5 kcal/mol above the start
C 1.253 0.337 -0.115
C 0.579 -1.019 -0.238
N 0.106 -1.693 0.861
O -0.029 -0.948 1.879
C 0.181 1.406 -0.414
C -1.142 0.804 0.030
C -1.410 0.678 1.379
N 0.965 -1.847 -1.305
H 1.603 0.429 0.912
H 2.106 0.394 -0.788
H -0.687 -0.494 -0.286
H 0.149 1.616 -1.483
H 0.395 2.343 0.098
H -1.979 0.786 -0.661
H -2.363 0.299 1.718
H -0.770 1.122 2.122
H 0.909 -1.391 -2.203
H 0.446 -2.714 -1.310

Product (Å), -31.5 kcal/mol from the start
C 1.294 0.318 -0.263
C 0.823 -1.100 -0.117
N 0.079 -1.508 0.849
O -0.118 -0.424 1.765
C 0.132 1.335 -0.401
C -1.241 0.773 -0.040
C -1.303 0.263 1.393
N 1.242 -2.022 -1.049
H 1.877 0.549 0.626
H 1.966 0.383 -1.118
H -1.494 -0.036 -0.726
H 0.093 1.700 -1.427
H 0.350 2.197 0.230
H -2.003 1.544 -0.171
H -2.173 -0.382 1.536
H -1.357 1.092 2.100
H 1.388 -1.671 -1.978
H 0.755 -2.903 -1.010

Changing bonds at start, saddle and product (Å; atoms numbered as listed): C2-H11 1.09, 1.37, 2.62; O4-C7 4.18, 2.19, 1.42; C6-H11 2.91, 1.41, 1.09